[1,3] hydrogen shift, calculated (gas phase, no zero-point energy; closed-shell steps only)

(barrier, reaction energy; kcal/mol)
- [BH3-]C1CC/C1=[NH+]\C(C)=O → B[C@H]1CC[C@@H]1NC(C)=O: 2.7 ± 0.6, -18.4 ± 0.6
- CO[C@H]1SC=C(P)[C@H]1F → CO[C@H]1SCC(=P)[C@H]1F: 71.7 ± 0.6, +3.0 ± 0.6
- C=C=CCC(=C)CC=O → C=C/C=C/C(=C)CC=O: 65.9 ± 0.4, -18.9 ± 0.4
- CC(=C=CO)NN=S → C/C(=C\C=O)NN=S: 40.1 ± 0.6, -25.3 ± 0.6
- C[C@H](O)[C@@](C)(N)F → C[C-](O)C(C)([NH3+])F: 82.3 ± 0.5, +78.8 ± 0.5
- CS(=O)(=O)C1COCO1 → CS(=O)(O)=C1COCO1: 65.9 ± 0.6, +54.4 ± 0.7
- CC(C)SC(=S)/N=C/S → CC(C)SC(=S)NC=S: 29.8 ± 0.7, -10.7 ± 0.6
- CC(N=S)[SiH2]CN → C/C(=N/S)[SiH2]CN: 44.0 ± 2.1, -15.7 ± 2.1
- CCC1NOCC1=O → CCC1NOC=C1O: 83.2 ± 0.6, +13.3 ± 0.6
- C=C1NC1NCC → C=C1[N-]C1[NH2+]CC: 46.8 ± 0.5, +31.7 ± 0.5